Computed reactant, transition state and product (gas phase, no zero-point energy; from a machine-learned potential, ±0.5 kcal/mol)

C#CCC(O)CN → C=C=C.NCC=O

16
reactant, positions in Å
C -0.921 -0.217 -0.200
C -0.015 -1.103 0.657
O -1.797 0.557 0.598
C -0.126 0.671 -1.147
N 0.601 -0.150 -2.114
C 0.740 -0.305 1.621
C 1.311 0.412 2.405
H -1.566 -0.870 -0.792
H -0.626 -1.829 1.193
H 0.670 -1.640 0.002
H -1.265 0.992 1.272
H -0.822 1.383 -1.597
H 0.600 1.242 -0.565
H 1.313 0.395 -2.580
H -0.028 -0.480 -2.835
H 1.832 1.015 3.106

16
transition state, 46 kcal/mol above the reactant
C -0.854 0.091 -0.087
C 0.639 -1.097 0.586
O -1.291 0.924 0.784
C -0.182 0.669 -1.319
N 0.142 -0.380 -2.281
C 0.828 -0.427 1.757
C 0.478 0.489 2.553
H -1.475 -0.790 -0.276
H 0.187 -2.079 0.638
H 1.352 -0.979 -0.218
H -0.477 0.912 1.833
H -0.865 1.431 -1.708
H 0.732 1.182 -1.018
H 0.655 0.004 -3.062
H -0.707 -0.774 -2.665
H 0.740 0.898 3.507

16
product, +14 kcal/mol relative to the reactant
C -1.469 0.229 -0.340
C 1.260 -1.562 0.951
O -2.036 0.912 0.478
C -0.504 0.789 -1.357
N -0.324 -0.145 -2.460
C 0.997 -0.504 1.673
C 0.715 0.558 2.380
H -1.618 -0.864 -0.385
H 1.024 -2.554 1.313
H 1.721 -1.472 -0.023
H -0.243 1.049 2.269
H -0.848 1.789 -1.630
H 0.448 0.904 -0.835
H 0.476 0.114 -3.019
H -1.124 -0.129 -3.076
H 1.428 0.960 3.086

Bond lengths, start to saddle to product (Å; atoms in order): C1–C2 1.53, 2.02, 3.51; O3–H11 0.96, 1.33, 2.54; C7–H11 2.87, 1.27, 1.08


C=C(C)[C@@H](C)[C@](C)(O)ON → CC(=O)ON.CC=C(C)C

25
reactant, positions in Å
C 2.392 -0.160 0.800
C 1.278 -0.705 0.299
C 1.369 -1.901 -0.623
C -0.098 -0.163 0.625
C -0.184 0.464 2.014
C -0.546 0.857 -0.454
C -0.689 0.261 -1.843
O 0.315 1.962 -0.491
O -1.768 1.481 -0.067
N -2.809 0.500 -0.016
H 3.366 -0.554 0.542
H 2.366 0.666 1.497
H 1.912 -2.711 -0.138
H 0.383 -2.273 -0.895
H 1.898 -1.658 -1.543
H -0.806 -0.991 0.570
H -1.218 0.679 2.271
H 0.225 -0.216 2.759
H 0.361 1.405 2.062
H 0.276 -0.078 -2.211
H -1.054 1.043 -2.507
H -1.385 -0.575 -1.844
H 1.211 1.626 -0.378
H -3.480 0.818 -0.709
H -3.244 0.667 0.886

25
transition state, 37 kcal/mol above the reactant
C 2.209 0.160 0.673
C 1.201 -0.772 0.360
C 1.479 -1.840 -0.652
C -0.118 -0.465 0.729
C -0.349 0.261 2.038
C -0.433 0.934 -0.608
C -0.815 0.201 -1.877
O 0.601 1.685 -0.650
O -1.510 1.626 -0.019
N -2.691 0.812 0.053
H 3.209 -0.035 0.303
H 2.172 0.650 1.639
H 2.047 -2.641 -0.175
H 0.565 -2.265 -1.058
H 2.092 -1.456 -1.469
H -0.872 -1.199 0.467
H -1.407 0.277 2.287
H 0.175 -0.246 2.849
H -0.003 1.291 1.992
H 0.072 -0.268 -2.294
H -1.176 0.941 -2.592
H -1.588 -0.544 -1.712
H 1.591 1.056 -0.053
H -3.330 1.254 -0.602
H -3.054 1.030 0.975

25
product, -9 kcal/mol relative to the reactant
C 1.694 0.392 1.252
C 0.792 -0.737 0.850
C 1.319 -1.575 -0.280
C -0.376 -1.039 1.435
C -1.016 -0.351 2.603
C 0.113 1.308 -1.952
C -0.655 0.327 -2.785
O 1.239 1.662 -2.171
O -0.496 1.837 -0.855
N -1.809 1.303 -0.604
H 2.667 -0.003 1.549
H 1.303 0.982 2.076
H 2.243 -2.072 0.022
H 0.604 -2.338 -0.586
H 1.570 -0.955 -1.144
H -0.912 -1.902 1.052
H -2.064 -0.120 2.399
H -1.011 -0.998 3.482
H -0.515 0.575 2.870
H -0.020 0.039 -3.616
H -1.582 0.769 -3.140
H -0.922 -0.545 -2.194
H 1.862 1.057 0.403
H -2.306 2.120 -0.270
H -1.656 0.707 0.205

Bond lengths, start to saddle to product (Å; atoms in order): C4–C6 1.55, 1.96, 4.15; O8–H23 0.96, 1.32, 2.72; C1–H23 2.44, 1.31, 1.09


C=NN(C)C=S → C#N.C/N=C/S (loss of hydrogen cyanide)

12
reactant, positions in Å
C -1.723 -0.909 -0.469
N -0.777 -0.735 0.377
N 0.245 0.159 0.137
C 1.173 0.238 1.266
C 0.539 0.875 -0.966
S -0.211 1.031 -2.418
H -2.461 -1.636 -0.160
H -1.813 -0.398 -1.415
H 0.708 -0.271 2.100
H 2.118 -0.247 1.026
H 1.352 1.278 1.526
H 1.460 1.430 -0.799

12
transition state, 38 kcal/mol above the reactant
C -1.928 -0.618 -0.233
N -1.062 -0.805 0.600
N 0.720 -0.213 -0.163
C 1.491 -0.025 1.057
C 0.494 0.846 -0.888
S -0.440 0.738 -2.296
H -2.982 -0.842 -0.135
H -1.584 -0.108 -1.284
H 1.000 -0.552 1.869
H 2.475 -0.464 0.903
H 1.603 1.029 1.325
H 0.825 1.831 -0.551

12
product, -12 kcal/mol relative to the reactant
C -2.074 -0.492 0.994
N -1.884 -0.535 2.131
N 0.730 -0.244 -0.463
C 1.532 -0.170 0.747
C 0.267 0.842 -0.910
S -0.754 0.925 -2.338
H -2.236 -0.436 -0.059
H -0.620 -0.376 -2.631
H 1.045 -0.759 1.521
H 2.506 -0.614 0.550
H 1.667 0.853 1.111
H 0.435 1.819 -0.448

Changing bonds at start, saddle and product (Å; atoms numbered as listed): C1–H8 1.08, 1.22, 3.91; N2–N3 1.38, 2.03, 3.69; S6–H8 2.37, 1.75, 1.34